Calculated barriers (gas phase, electronic energies; ±2 kJ/mol)

CC[C@@]1([C@H](C)Br)CN1

| product | barrier (kJ/mol) | kind |
|---|---|---|
| [CH2-]/[NH+]=C(/CC)C(C)Br | 191 | ring opening |
| [CH2-]/[NH+]=C(\CC)C(C)Br | 198 | ring opening |
| CC/C(CN)=C(/C)Br | 274 |  |
| CC/C(=N/C)C(C)Br | 279 |  |
| CC/C(=N\C)C(C)Br | 289 |  |
| C/C=C(/CN)C(C)Br | 293 |  |
| CCBr.CCC1=NC1 | 452 |  |

CS[C@@]1(S)[C@@H](C)[C@@H]1Cl

| product | barrier (kJ/mol) | kind |
|---|---|---|
| C[SH+]C1([S-])C(C)C1Cl | 184 | [1,3] hydrogen shift |
| CSC(=S)C(C)CCl | 251 |  |

CCPC(O)O

| product | barrier (kJ/mol) | kind |
|---|---|---|
| CCPC=O.O | 191 | loss of water |
| CCP.O=CO | 204 | loss of formic acid |
| CC/P=C/O.O | 233 | loss of water |
| CC/P=C\O.O | 239 | loss of water |
| CC[PH](O)=CO | 246 | [1,2] shift of a group |